[1,3] hydrogen shift, calculated (gas phase, electronic energies; closed-shell steps only)

(barrier, reaction energy; kcal/mol)
COC/N=C(\Cl)CO | COCN/C(Cl)=C/O | 73.1 ± 0.6 | 5.8 ± 0.6
N/C(O)=C(\N)C=O | N/C(=C\[O-])C([NH3+])=O | 50.7 ± 0.5 | 24.9 ± 0.5
CCNC(=O)C#CC(C)F | CC/N=C(/O)C#CC(C)F | 46.5 ± 0.7 | 12.4 ± 0.7
CN(S)CN(F)CS | CN(S)C[NH+](F)C[S-] | 35.8 ± 0.6 | 25.1 ± 0.6
CN(N)C(F)CN=O | C/[N+](N)=C(/F)CN[O-] | 51.2 ± 0.6 | 31.2 ± 0.6
CSC1(C)CCC(=O)C1=S | CSC1(C)CC=C(O)C1=S | 78.6 ± 0.7 | -1.2 ± 0.7
C=C(C)C(=N)/N=C/C | C=CNC(=N)C(=C)C | 68.5 ± 0.6 | 0.2 ± 0.6
N/C(=C\P)OCCl | N=C(CP)OCCl | 60.4 ± 0.5 | -7.9 ± 0.5
N[Si](O)(Cl)/C(P)=C/O | N[Si@](O)(Cl)[C@H](P)C=O | 60.4 ± 0.6 | -1.3 ± 0.6
C/N=C1/C[C@H](C)O[Si@@H]1C | CNC1=[Si](C)OC(C)C1 | 101.2 ± 2.1 | 29.7 ± 0.6
N=C1CC[C@]2(O)C[C@@H]2C1 | NC1=C[C@H]2C[C@@]2(O)CC1 | 66.0 ± 0.6 | 0.5 ± 0.6
C=C/C=C/C(=O)S | C=C/C=C/C(O)=S | 30.1 ± 0.5 | 0.4 ± 0.5
C=NC=C=C(C)C#N | C=N/C=C\C(=C)C#N | 68.3 ± 0.6 | -14.1 ± 0.6
CCC1=CC(NC)=NC1 | CCC1=C/C(=N\C)NC1 | 54.5 ± 0.6 | 4.2 ± 0.6
C=C(N)CNC(S)CC | C=C(N)C[NH2+]C([S-])CC | 28.9 ± 0.6 | 14.6 ± 0.6
C[SiH2][C@](O)(C=O)[C@@H](O)CN | C[SiH2]C(O)(C=O)[C-](O)C[NH3+] | 68.8 ± 0.7 | 64.1 ± 0.7
CC1=C=C(F)C(N)=C1C | CC1=C=C(F)C(=N)C1C | 64.6 ± 0.6 | -1.1 ± 0.7
CC1(C)OCN=C1Br | CC1(C)OC=NC1Br | 100.9 ± 0.6 | -7.4 ± 0.6
CC(C)N1CC(=S)SC1Br | CC(C)N1C=C(S)SC1Br | 62.5 ± 0.8 | 2.7 ± 0.7
O=C1C[C@H]2CC[C@@H]1[C@@H](O)C2 | OC1=C[C@H]2CC[C@@H]1[C@@H](O)C2 | 73.5 ± 0.4 | 12.6 ± 0.4
C=C/C=C(\C(=O)C(F)F)C(F)F | C=C/C=C(\C(O)=C(F)F)C(F)F | 81.2 ± 0.9 | 13.0 ± 0.8
C=NC1(C(N)=S)CCCO1 | C=NC1(C(=N)S)CCCO1 | 40.7 ± 0.7 | 12.1 ± 0.7
CC/C(=N\N)N(C)C(C)Cl | CC[C@H](N=N)N(C)[C@@H](C)Cl | 76.6 ± 0.7 | 9.6 ± 0.7
C=C(C)C1(C(C)=S)CN1CC | C=C(C)C1(C(=C)S)CN1CC | 62.0 ± 0.8 | 2.5 ± 0.8
NC1=C=NC(=O)N1 | N=C1C=NC(=O)N1 | 23.1 ± 0.5 | -49.7 ± 0.5